Calculated reactions, lowest barriers found (gas phase, electronic energies; reactants and products apart)

Reactant: C=C1OCC(CC)O1
Product: C/C=C/COC(C)=O
Reaction energy: -15 ± 1 kcal/mol
Barrier: 50 ± 1 kcal/mol

Reactant: C=C1OCC(CC)O1
Product: C/C=C\COC(C)=O
Reaction energy: -14 ± 1 kcal/mol
Barrier: 51 ± 1 kcal/mol

Reactant: C=C1OCC(CC)O1
Product: C[C@]12CC[C@H](CO1)O2
Reaction energy: -13 ± 1 kcal/mol
Barrier: 83 ± 1 kcal/mol

Reactant: CNS[SiH2]O.N=C1[C@@H]2N[C@H]12
Product: CNS[Si@H](O)[C@@H]1N[C@@H]1C=N
Reaction energy: -67 ± 1 kcal/mol
Barrier: 16 ± 1 kcal/mol

Reactant: CNS[SiH2]O.N=C1[C@@H]2N[C@H]12
Product: CNS[SiH2]O.N#CC1CN1
Reaction energy: -53 ± 1 kcal/mol
Barrier: 20 ± 1 kcal/mol

Reactant: CNS[SiH2]O.N=C1[C@@H]2N[C@H]12
Product: CNS[Si@H](O)N[C@@H]1[C@H]2N[C@H]21
Reaction energy: -49 ± 1 kcal/mol
Barrier: 30 ± 1 kcal/mol

Reactant: C/C=C(\CC)C(O)=C1CC1
Product: C=C1CC(C)C(CC)=C1O
Reaction energy: -36 ± 1 kcal/mol
Barrier: 39 ± 2 kcal/mol

Reactant: C/C=C(\CC)C(O)=C1CC1
Product: CCC1(CC)OC1=C1CC1
Reaction energy: 22 ± 1 kcal/mol
Barrier: 71 ± 1 kcal/mol

Reactant: C/C=C(\CC)C(O)=C1CC1
Product: CCC1(C(O)=C2CC2)CC1
Reaction energy: 9 ± 1 kcal/mol
Barrier: 79 ± 2 kcal/mol